Calculated reactions, lowest barriers found (electronic energies, gas phase; machine-learned potential)

Start: C=C=C(C)NCC(=C)N
- C=C(N)CC(=C)C(C)=N: barrier 1.79 ± 0.03 eV, energy change -1.13 ± 0.03 eV
- C=CC1(C)CC(=N)CN1: barrier 2.09 ± 0.03 eV, energy change -1.15 ± 0.03 eV
- C=C/C(C)=N/CC(=C)N: barrier 2.13 ± 0.03 eV, energy change -0.78 ± 0.03 eV
- C=C=C(C)N1CC1(C)N: barrier 2.74 ± 0.03 eV, energy change +0.51 ± 0.03 eV
- C=C=C1CC(C)(N)CN1: barrier 2.83 ± 0.09 eV, energy change -0.51 ± 0.03 eV
- C=C=C(C)NCC(C)=N: barrier 2.87 ± 0.03 eV, energy change -0.18 ± 0.03 eV